Lowest calculated barriers found (gas phase, no zero-point energy; relative to separate molecules; products apart, ions in contact; closed-shell steps only; machine-learned potential)

From CC[C@@H](C#COC)[C@H](S)Cl

| product | barrier (eV) | reaction energy (eV) | kind |
|---|---|---|---|
| CCC(C#COC)C=S.Cl | 1.82 ± 0.03 | 0.73 ± 0.03 | loss of hydrogen chloride |
| CCCC#COC.S=CCl | 3.54 ± 0.03 | 1.01 ± 0.03 |  |

From CC1SNC1=N

| product | barrier (eV) | reaction energy (eV) | kind |
|---|---|---|---|
| C/C=C(\[NH-])[NH+]=S | 1.78 ± 0.10 | 1.16 ± 0.09 | ring opening |
| CC=S.N=C=N | 2.28 ± 0.02 | 0.32 ± 0.02 | retro-[2+2] cycloaddition |
| CC(=S)C(=N)N | 2.79 ± 0.09 | -0.84 ± 0.02 |  |
| N=C1CCSN1 | 3.49 ± 0.03 | -0.62 ± 0.02 |  |
| CCSNC#N | 3.85 ± 0.02 | -0.22 ± 0.02 |  |

From C[C@@H]1C=C=C[C@@H](N)C1

| product | barrier (eV) | reaction energy (eV) | kind |
|---|---|---|---|
| C=C=CC(C)CC=N | 2.27 ± 0.03 | -0.52 ± 0.02 |  |
| C[C@H]1C[C@H]2C=C[C@@H]1N2 | 3.69 ± 0.02 | -1.65 ± 0.02 |  |

From CC12C=C(NCC1=N)PO2

| product | barrier (eV) | reaction energy (eV) | kind |
|---|---|---|---|
| CC1=C/C(=[PH+]\[O-])NCC1=N | 0.28 ± 0.03 | -2.19 ± 0.04 | ring opening |
| CC12CC(=PO1)NCC2=N | 1.40 ± 0.04 | -1.07 ± 0.03 | [1,3] hydrogen shift |

From C=C(C)/C(CS)=C(\C=O)SC

| product | barrier (eV) | reaction energy (eV) | kind |
|---|---|---|---|
| CSC1=COCC(C)=C1CS | 1.02 ± 0.03 | -0.22 ± 0.03 | ring closure (ring of 6) |
| CS[C@@]12O[C@@H]1CC(C)=C2CS | 1.25 ± 0.04 | 0.11 ± 0.03 |  |
| CSC1C(=O)CC(C)=C1CS | 1.46 ± 0.03 | -1.06 ± 0.03 |  |
| CSC1=CO[C@@]2(C)C[C@@]12CS | 2.04 ± 0.03 | 0.10 ± 0.03 |  |
| C=S.CSC(=C=C(C)C)C=O | 2.15 ± 0.03 | 1.60 ± 0.03 |  |
| C.C=C(C)/C(=C\S)C(=S)C=O | 3.03 ± 0.03 | 0.59 ± 0.03 | loss of methane |

From C[C@@](N)(F)O[C@H]1C=NC1

| product | barrier (eV) | reaction energy (eV) | kind |
|---|---|---|---|
| C=N/C=C/OC(C)(N)F | 1.29 ± 0.03 | -0.32 ± 0.03 | ring opening |
| CC(=N)OC1C=NC1.F | 1.60 ± 0.03 | 0.37 ± 0.03 | loss of hydrogen fluoride |
| C[C@]1(F)N[C@H]2NC[C@H]2O1 | 2.25 ± 0.03 | -0.67 ± 0.03 |  |
| [C-]#[N+]CCOC(C)(N)F | 3.17 ± 0.03 | -0.38 ± 0.03 |  |
| C=C(F)OC1C=NC1.N | 3.35 ± 0.03 | 1.34 ± 0.03 | loss of ammonia |

From BCSC1=CN(P)CCC1

| product | barrier (eV) | reaction energy (eV) | kind |
|---|---|---|---|
| BCSC(=C)/C=N/P.C=C | 2.73 ± 0.03 | 1.81 ± 0.03 | retro-[4+2] cycloaddition |
| BCSC1C=[N+]([PH-])CCC1 | 2.77 ± 0.03 | 0.82 ± 0.03 | [1,4] hydrogen shift |
| BCSC(/C=N/P)CC=C | 3.61 ± 0.03 | 0.91 ± 0.03 |  |
| BCS/C(=C/NP)CC=C | 3.74 ± 0.03 | 0.77 ± 0.03 |  |

From NN(CO)C(Cl)CO

| product | barrier (eV) | reaction energy (eV) | kind |
|---|---|---|---|
| Cl.NN(/C=C\O)CO | 1.16 ± 0.02 | 0.79 ± 0.02 | loss of hydrogen chloride |
| C=O.NNC(Cl)CO | 2.34 ± 0.03 | 0.92 ± 0.02 | loss of formaldehyde |
| [NH3+]N([CH-]O)C(Cl)CO | 3.38 ± 0.02 | 3.33 ± 0.02 | [1,3] hydrogen shift |
| NN1COCC1Cl.O | 3.62 ± 0.03 | 0.52 ± 0.03 | loss of water |
| C=O.NN(CO)CCl | 4.63 ± 0.02 | 1.14 ± 0.02 | loss of formaldehyde |

From CSC/C=C(\C)CO

| product | barrier (eV) | reaction energy (eV) | kind |
|---|---|---|---|
| C=CC(C)CO.C=S | 1.96 ± 0.02 | 1.19 ± 0.02 |  |
| C=C(C)/C=C/SC.O | 3.66 ± 0.02 | 0.29 ± 0.02 | loss of water |
| CC1(CO)CCSC1 | 3.86 ± 0.03 | -0.83 ± 0.02 |  |
| C/C=C\CSC.C=O | 3.93 ± 0.02 | 0.94 ± 0.02 | loss of formaldehyde |

From CN(O)C(C)(F)OO

| product | barrier (eV) | reaction energy (eV) | kind |
|---|---|---|---|
| C=NC(C)(F)OO.O | 2.72 ± 0.02 | -0.98 ± 0.02 | loss of water |

From COC1C(=O)OC([O-])=C1C(F)(F)F

| product | barrier (eV) | reaction energy (eV) | kind |
|---|---|---|---|
| COC(=O)/C=C(\C(=O)[O-])C(F)(F)F | 1.09 ± 0.04 | 0.01 ± 0.04 |  |
| COC(=O)/C(=C\C(=O)[O-])C(F)(F)F | 1.71 ± 0.04 | 0.06 ± 0.04 |  |
| CO.O=C1OC([O-])=C=C1C(F)(F)F | 1.81 ± 0.04 | 1.05 ± 0.04 | loss of methanol |
| [CH2-][OH+]C1C(=O)OC([O-])=C1C(F)(F)F | 3.65 ± 0.04 | 3.29 ± 0.04 | [1,2] hydrogen shift |

From C/C(O[S+]=O)=C(\N)[O-].O/C=C(\F)S

| product | barrier (eV) | reaction energy (eV) | kind |
|---|---|---|---|
| CC(O/C=C(\F)S)(OSO)C(N)=O | 0.10 ± 0.10 | -1.71 ± 0.10 | addition |